Easiest reactions found, calculated (gas phase, electronic energies; products apart; closed-shell steps only)

Reactions of C=NOC(=O)CCCO
1. C#N.O=C(O)CCCO; barrier 148 ± 3 kJ/mol, energy change -142 ± 3 kJ/mol
2. C=CCC(=O)ON=C.O; barrier 300 ± 3 kJ/mol, energy change 55 ± 3 kJ/mol
3. C=NO.O=C=CCCO; barrier 309 ± 3 kJ/mol, energy change 140 ± 3 kJ/mol
4. C=NO/C(O)=C\CCO; barrier 310 ± 3 kJ/mol, energy change 85 ± 3 kJ/mol
5. CN=O.O=C=CCCO; barrier 328 ± 3 kJ/mol, energy change 194 ± 3 kJ/mol
6. C=NOC(=O)CC.C=O; barrier 394 ± 3 kJ/mol, energy change 76 ± 3 kJ/mol


Reactions of CC(=O)OC(F)CCF
1. CC(=O)F.O=CCCF; barrier 224 ± 3 kJ/mol, energy change 64 ± 3 kJ/mol
2. CC(=O)O.F/C=C/CF; barrier 228 ± 3 kJ/mol, energy change 90 ± 3 kJ/mol
3. CC(=O)O.F/C=C\CF; barrier 230 ± 3 kJ/mol, energy change 91 ± 3 kJ/mol
4. C=CC(F)OC(C)=O.F; barrier 265 ± 3 kJ/mol, energy change 57 ± 3 kJ/mol
5. CC(=O)O/C=C/CF.F; barrier 265 ± 3 kJ/mol, energy change 82 ± 3 kJ/mol
6. C=C=O.OC(F)CCF; barrier 294 ± 3 kJ/mol, energy change 142 ± 3 kJ/mol
7. C=C(O)OC(F)CCF; barrier 320 ± 3 kJ/mol, energy change 102 ± 3 kJ/mol
8. C[C]O.O=C(F)CCF; barrier 417 ± 3 kJ/mol, energy change 280 ± 3 kJ/mol


Reactions of C/C=C(\C)N(C)C1CC1
1. C=CCC(C)/C(C)=N/C; barrier 233 ± 3 kJ/mol, energy change -62 ± 3 kJ/mol
2. C/C=C/N(C)/C(C)=C/C; barrier 291 ± 9 kJ/mol, energy change -45 ± 3 kJ/mol
3. C1=CC1.CC/C(C)=N\C; barrier 310 ± 3 kJ/mol, energy change 178 ± 3 kJ/mol